Calculated reactions, lowest barriers found (electronic energies, gas phase; reactants and products apart; closed-shell steps only; machine-learned potential)

Reactions of CC(O)OC/N=N/CN

| product | reaction energy (kJ/mol) | barrier (kJ/mol) | kind |
|---|---|---|---|
| C=NNCN.CC(=O)O | -50 ± 3 | 182 ± 3 | loss of acetic acid |
| CC(O)OCN/N=C/N | -41 ± 3 | 257 ± 3 | [1,3] hydrogen shift |
| CC(O)O/C=N/NCN | -39 ± 3 | 259 ± 3 | [1,3] hydrogen shift |
| C=CO.NC/N=N/CO | 79 ± 3 | 305 ± 3 |  |

Reactions of C/C=C\CF.OCO

| product | reaction energy (kJ/mol) | barrier (kJ/mol) | kind |
|---|---|---|---|
| CC(CCF)OCO | -81 ± 2 | 223 ± 2 | addition |

Reactions of CC(NN)C(=N)C#N

| product | reaction energy (kJ/mol) | barrier (kJ/mol) | kind |
|---|---|---|---|
| C/C(NN)=C(/N)C#N | -24 ± 2 | 214 ± 2 |  |
| CC(=N)C(=N)C#N.N | -52 ± 2 | 252 ± 2 | loss of ammonia |
| C/C=N/N.N=C=C=N | 250 ± 2 | 270 ± 2 |  |
| CC(C#N)NN.[C-]#[NH+] | 106 ± 2 | 301 ± 2 |  |
| C=CNN.N=C=C=N | 288 ± 2 | 324 ± 2 |  |
| CC1NNNC1=C=N | 152 ± 2 | 392 ± 3 |  |

Reactions of CCCC(=S)N(C)CN

| product | reaction energy (kJ/mol) | barrier (kJ/mol) | kind |
|---|---|---|---|
| C=N.CCC/C(S)=N\C | 136 ± 3 | 171 ± 3 |  |
| C=N.CCC/C(S)=N/C | 126 ± 3 | 181 ± 3 |  |
| C=N.CCCC(=S)NC | 77 ± 3 | 254 ± 3 |  |
| C=C.C=C(S)N(C)CN | 187 ± 3 | 280 ± 3 | loss of ethylene |
| C=NCN.CCCC=S | 154 ± 3 | 349 ± 3 |  |

Reactions of C=C(C(=S)CBr)[C@H](C)[C@H](C)Cl

| product | reaction energy (kJ/mol) | barrier (kJ/mol) | kind |
|---|---|---|---|
| C=CC(C)C(=C)C(=S)CBr.Cl | 87 ± 3 | 246 ± 3 | loss of hydrogen chloride |

Reactions of OC1(CCCl)CN=N1

| product | reaction energy (kJ/mol) | barrier (kJ/mol) | kind |
|---|---|---|---|
| C=N/N=C(/O)CCCl | -80 ± 2 | 119 ± 2 | ring opening |
| C=C(O)CCCl.N#N | -242 ± 2 | 144 ± 9 | retro-[2+2] cycloaddition |
| C=CCl.OC1=NNC1 | 104 ± 2 | 228 ± 2 |  |
| N=NCC(=O)CCCl | -44 ± 2 | 235 ± 2 |  |
| C=CC1(O)CN=N1.Cl | 89 ± 2 | 261 ± 2 | loss of hydrogen chloride |

Reactions of CPC1C=CN=C1O

| product | reaction energy (kJ/mol) | barrier (kJ/mol) | kind |
|---|---|---|---|
| CPC1(O)C=CC=N1 | 50 ± 2 | 114 ± 2 | [1,5] shift of a group |
| CPC1C=NC(O)=C1 | 22 ± 2 | 117 ± 2 | [1,5] shift of a group |
| CPC1=C(O)N=CC1 | 15 ± 2 | 144 ± 2 | [1,5] hydrogen shift |
| CPC1=CC=NC1O | 45 ± 2 | 151 ± 2 | [1,5] hydrogen shift |
| CPC1C=CNC1=O | -53 ± 2 | 173 ± 2 | [1,3] hydrogen shift |
| CP1[C@H]2[C@H](O)N=C[C@H]21 | 31 ± 2 | 240 ± 3 |  |
| CP1[C@H]2C=CN[C@]21O | 62 ± 2 | 297 ± 2 |  |

Reactions of C/C=C1/CC1=N.NO[C@H]1N[C@H]1O

| product | reaction energy (kJ/mol) | barrier (kJ/mol) | kind |
|---|---|---|---|
| C[C@@H](NO[C@H]1N[C@H]1O)[C@@H]1CC1=N | -124 ± 4 | 191 ± 4 | addition |